Substitution at carbon, calculated (gas phase, no zero-point energy; relative to separate molecules; products in contact; closed-shell steps only; machine-learned potential)

barrier, reaction energy in eV
- CC(=O)OC(=O)C[SiH3].[CH2-][S+](C)C → CC(=O)C[S+](C)C.O=C([O-])C[SiH3]: -0.08 ± 0.04, -1.22 ± 0.04
- CN(C)C.O=[N+]([O-])/C=C/CF → C[N+](C)(C)/C=C/CF.O=N[O-]: 1.34 ± 0.03, +0.69 ± 0.03
- C=C[N+](=O)[O-].CNC → C=C[NH+](C)C.O=N[O-]: 1.55 ± 0.02, +0.71 ± 0.02
- CN1CSC1=O.NCC#CBr → C[N+]1(C#CCN)CSC1=O.[Br-]: 1.80 ± 0.03, +1.17 ± 0.04
- CS/C=C/[N+](=O)[O-].N → CS/C=C\[NH3+].O=N[O-]: 2.52 ± 0.02, +1.81 ± 0.02
- C=C[N+](=O)[O-].CS → C=C[N+](=O)OC.[SH-]: 2.74 ± 0.09, +2.17 ± 0.09
- CN=[N+]=[N-].O=[N+]([O-])/C=C/c1ccc(Cl)cc1 → CO[N+](=O)/C=C/c1ccc(Cl)cc1.[N-]=[N+]=[N-]: 2.75 ± 0.10, +1.47 ± 0.10
- CS.O=[N+]([O-])/C=C/O → CO[N+](=O)/C=C/O.[SH-]: 2.80 ± 0.09, +2.34 ± 0.09
- CCO.COC/C=C/[N+](=O)[O-] → CC[OH+]/C=C/COC.O=N[O-]: 2.85 ± 0.04, +2.47 ± 0.03
- CO.O=[N+]([O-])/C=C/C1CC1 → C[OH+]/C=C/C1CC1.O=N[O-]: 3.00 ± 0.03, +2.66 ± 0.03
- CS.O=[N+]([O-])/C=C\C1CC1 → CO[N+](=O)/C=C\C1CC1.[SH-]: 3.44 ± 0.10, +2.10 ± 0.09
- CO.O=[N+]([O-])/C=C\[SiH3] → CO[N+](=O)/C=C\[SiH3].[OH-]: 3.46 ± 0.09, +2.37 ± 0.02